Calculated reactions, lowest barriers found (gas phase, no zero-point energy; products apart; closed-shell steps only; ±0.5 kcal/mol)

**CC(C)CC(F)=S**

| product | barrier (kcal/mol) | reaction energy (kcal/mol) |
|---|---|---|
| C=C(F)S.C=CC | 54.4 | 36.9 |
| CC(C)/C=C(\F)S | 62.1 | 9.6 |
| CC(C)C=C=S.F | 62.8 | 21.3 |
| C[C@H]1C[C@](F)(S)C1 | 78.8 | 11.5 |
| CC1CC(=S)C1.F | 83.4 | 21.2 |

**CC(=S)P(N)[C@@H](F)[C@H](C)C#N**

| product | barrier (kcal/mol) | reaction energy (kcal/mol) |
|---|---|---|
| CC(=S)P1NC(=N)[C@@H](C)[C@@H]1F | 65.4 | -5.1 |
| CC(=S)P=N.CC(C#N)CF | 95.3 | 28.2 |